Isomers by computed energy, kcal/mol (gas phase, electronic energies; best shapes found; ±0.5 kcal/mol)

C[Si](F)(F)/C=C\P < C[Si](F)(C=P)CF < C[Si@H](F)[C@H](F)C=P < C[Si@@]1(F)[C@H](F)[C@H]1P
0.0, 51.4, 60.4, 73.7

---

C=NNC(=S)C(C)=O < C=C1OCNNC1=S < C=N/N=C(/S)C(C)=O
0.0, 5.9, 10.1